Computed activation energies (electronic energies, gas phase; relative to separate molecules; closed-shell steps only; from a machine-learned potential)

reaction, barrier (kcal/mol)
C#CC/C=C/CCl.C#N>>N=CC=C=C/C=C/CCl  32.8 ± 0.7
C#CC/C=C/CCl.C#N>>C#C/C=C/C(C=N)CCl  34.9 ± 0.7
C#CC/C=C/CCl.C#N>>C#CCC(C=N)/C=C/Cl  36.7 ± 0.7
C#CC/C=C/CCl.C#N>>C#CCC(C=N)/C=C\Cl  37.5 ± 0.6
C#CC/C=C/CCl.C#N>>ClC[C@@H]1N=CC=C2C[C@H]21  40.5 ± 0.6
C#CC/C=C/CCl.C#N>>C#C/C=C/C(CCl)N=C  41.4 ± 0.6
C#CC/C=C/CCl.C#N>>C=NC=C=C/C=C/CCl  43.3 ± 0.6
C#CC/C=C/CCl.C#N>>C#CCC(/C=C\Cl)N=C  44.5 ± 0.6
BC1C(=O)/C1=N\C>>B=C/C(C=O)=N/C  1.7 ± 0.5
BC1C(=O)/C1=N\C>>B/C=C(/[O-])C#[N+]C  6.8 ± 0.5
BC1C(=O)/C1=N\C>>BN(C)C1=CC1=O  6.8 ± 0.5
C=CC/C=C/CCl.C=COC>>COC(C)C/C=C/C=C/CCl  34.7 ± 0.8
C=CC/C=C/CCl.C=COC>>C=CC[C@@H](/C=C\Cl)[C@@H](C)OC  38.0 ± 0.8
C=CC/C=C/CCl.C=COC>>COCCC/C=C/C=C/CCl  42.1 ± 0.8
CNO/N=C/O.S/N=C1/CO1>>CNON(C=O)C1(NS)CO1  12.2 ± 0.8
CC(=O)C/C=C/CCl.O=[O+][O-]>>CC(=O)C[C@@H]1OOO[C@H]1CCl  4.4 ± 0.8
CC(=O)C/C=C/CCl.O=[O+][O-]>>CC(=O)/C=C/C(CCl)OOO  18.6 ± 2.1
CC1(C)CC(N)=C(SN)C1>>CC1(C)CC(=N)C(=S)C1.N  32.5 ± 0.7
CC1(C)CC(N)=C(SN)C1>>CC1(C)C=C(N)C(=S)C1.N  60.7 ± 0.7
CC1(C)CC(N)=C(SN)C1>>C[C@]12C[C@@H](SN)[C@](N)(C1)C2  90.0 ± 2.1
C#[N+][O-].ClC/C=C/c1ccc(Cl)cc1>>ClC[C@@H]1ON=C[C@H]1c1ccc(Cl)cc1  12.7 ± 1.0
C#[N+][O-].ClC/C=C/c1ccc(Cl)cc1>>ClC/C=C/C1=CC=C(Cl)[C@@H]2ON=C[C@H]12  18.6 ± 1.0
C=CO.CP(C)/C=C/CCl>>CP(C)CC(CCl)CC=O  26.3 ± 0.7
C=CO.CP(C)/C=C/CCl>>CP(C)C(CC=O)CCCl  29.5 ± 0.7
C=CO.CP(C)/C=C/CCl>>CP(C)C(/C=C/Cl)CCO  40.9 ± 0.7
C=CO.CP(C)/C=C/CCl>>C=COC(CCl)CP(C)C  53.2 ± 0.7
C=CO.CP(C)/C=C/CCl>>CP(C)/C=C(/CCl)CCO  95.4 ± 0.7
COO.FC(F)(F)O/C=C/CCl>>COOC(CCCl)OC(F)(F)F  42.1 ± 0.8
F.FC(F)(F)c1ccc(/C=C\CCl)cc1>>FC(CCl)Cc1ccc(C(F)(F)F)cc1  49.4 ± 1.1
F.FC(F)(F)c1ccc(/C=C\CCl)cc1>>FC(CCCl)c1ccc(C(F)(F)F)cc1  51.1 ± 1.1
C=CC=C.ClC/C=C/Cc1ccccc1>>ClC[C@@H]1CC=CC[C@H]1Cc1ccccc1  25.8 ± 1.1
COC(Cl)=C=C1OSCC1=O>>C=S.COC(Cl)=C=C=O.[C-]#[O+]  50.0 ± 0.8
COC(Cl)=C=C1OSCC1=O>>C/C(C(=O)Cl)=C1/OSCC1=O  58.4 ± 0.8
COC(Cl)=C=C1OSCC1=O>>C=O.O=C1CSOC1C#CCl  60.5 ± 0.8